Isomers by computed energy, kcal/mol (gas phase, no zero-point energy; best shapes found; machine-learned potential)

| isomer | energy |
|---|---|
| C=C1CBCN/C1=C\C | 0.0 |
| C=C1C=[BH-]C[NH+]=C1CC | 7.3 ± 0.7 |
| CC1CC2=C1NCBC2 | 7.8 ± 0.6 |
| C/C=C1\N2CBCC12C | 21.5 ± 0.6 |

---

| isomer | energy |
|---|---|
| O=NC1=NC=CNC1S | 0.0 |
| O=NC1=C(S)NCC=N1 | 1.0 ± 2.1 |
| O=NC1=NCCN=C1S | 6.5 ± 2.1 |
| C=C/N=C(/N=O)C(=N)S | 21.0 ± 2.1 |
| O=NC1=C([S-])[NH2+]CC=N1 | 21.7 ± 2.1 |

---

| isomer | energy |
|---|---|
| CCC(=O)C(Cl)CN | 0.0 |
| CC/C(O)=C(\Cl)CN | 7.8 ± 0.6 |
| C/C=C(\O)C(Cl)CN | 9.5 ± 0.6 |
| CC[C@]1(O)NC[C@H]1Cl | 14.0 ± 0.6 |

---

| isomer | energy |
|---|---|
| C=C1BCC/C1=C\N | 0.0 |
| C=C1BCCC1C=N | 2.2 ± 0.6 |
| NC1CC2=C1CCB2 | 15.5 ± 0.6 |
| BC(=C)/C(C=C)=C/N | 23.8 ± 0.6 |
| CC1=[BH-]CC=C1C=[NH2+] | 25.3 ± 2.1 |
| C=C1[BH-]=CCC1C=[NH2+] | 35.7 ± 0.6 |
| C=C1BCCC1[C]N | 36.6 ± 0.6 |

---

| isomer | energy |
|---|---|
| FC1NCOCO1 | 0.0 |
| OCOC/N=C/F | 7.5 ± 0.5 |
| OCOC/N=C\F | 9.2 ± 0.5 |
| FCN1COCO1 | 39.4 ± 0.5 |
| FC[NH+]1CO[CH-]O1 | 117.9 ± 0.5 |

---

| isomer | energy |
|---|---|
| C[Se]CCC(=O)/C=C\C=O | 0.0 |
| C[Se](=O)CCc1ccco1 | 18.1 ± 0.7 |
| C[Se](=O)C/C=C1\C=CCO1 | 30.9 ± 0.7 |